Lowest calculated barriers found (gas phase, no zero-point energy; reactants and products apart; closed-shell steps only)

COC(=O)Oc1cccn1Cl
* COC(=O)OC1(Cl)C=CC=N1, ΔE -15.6 ± 0.8 kcal/mol   barrier 31.6 ± 2.1 kcal/mol
* COC(=O)OC1=NC(Cl)C=C1, ΔE -20.4 ± 0.8 kcal/mol   barrier 33.4 ± 0.8 kcal/mol
* COC(=O)C1C=CN(Cl)C1=O, ΔE -6.9 ± 0.8 kcal/mol   barrier 59.7 ± 0.8 kcal/mol

C=NC1=CCC1(F)CN
* C=C/C(N=C)=C(/F)CN, ΔE -2.9 ± 0.6 kcal/mol   barrier 34.4 ± 0.6 kcal/mol
* CNC1=CCC1(F)C=N, ΔE -1.8 ± 0.6 kcal/mol   barrier 47.5 ± 0.6 kcal/mol
* CN=C=CC/C(F)=C/N, ΔE -0.3 ± 0.6 kcal/mol   barrier 52.2 ± 0.6 kcal/mol
* C=N.C=NC1=C(F)CC1, ΔE 25.4 ± 0.6 kcal/mol   barrier 58.5 ± 0.7 kcal/mol
* C=N[C@]12CC[C@@]1(F)[C@H]2N, ΔE 9.7 ± 0.6 kcal/mol   barrier 70.9 ± 0.7 kcal/mol
* C=NC1=C(CN)C=C1.F, ΔE 46.5 ± 0.6 kcal/mol   barrier 78.4 ± 0.6 kcal/mol
* C/N=C1/C=CC1(F)CN, ΔE 0.0 ± 0.6 kcal/mol   barrier 84.7 ± 0.7 kcal/mol

BC(=C=O)OC.CCOCCl
* BC(COCC)(OC)C(=O)Cl, ΔE -15.0 ± 0.8 kcal/mol   barrier 33.4 ± 0.8 kcal/mol

C=NN1CNSC1=O
* C#N.OC1=NCNS1, ΔE -3.0 ± 0.6 kcal/mol   barrier 46.8 ± 0.6 kcal/mol
* C=NN=C=O.C=[NH+][S-], ΔE 40.8 ± 0.6 kcal/mol   barrier 50.5 ± 0.6 kcal/mol
* C[N-]N1CN=[S+]C1=O, ΔE 40.8 ± 2.1 kcal/mol   barrier 65.0 ± 0.6 kcal/mol
* C#N.O=C1NCNS1, ΔE -14.4 ± 0.6 kcal/mol   barrier 72.1 ± 0.6 kcal/mol
* [CH]NN1CNSC1=O, ΔE 41.2 ± 0.6 kcal/mol   barrier 86.6 ± 0.6 kcal/mol

C=NC(F)(CO)CSC
* C/N=C(/F)CSC.C=O, ΔE 17.9 ± 0.6 kcal/mol   barrier 51.1 ± 0.6 kcal/mol
* C=N/C(=C/SC)CO.F, ΔE 16.0 ± 0.6 kcal/mol   barrier 51.4 ± 0.6 kcal/mol
* C/N=C(\F)CSC.C=O, ΔE 14.8 ± 0.6 kcal/mol   barrier 51.6 ± 0.6 kcal/mol
* CSCC1(F)COCN1, ΔE -9.6 ± 0.6 kcal/mol   barrier 59.5 ± 0.6 kcal/mol
* C=S.CC/N=C(\F)CO, ΔE 19.1 ± 0.6 kcal/mol   barrier 98.0 ± 0.6 kcal/mol
* C=NC(F)CSC.C=O, ΔE 22.0 ± 0.6 kcal/mol   barrier 99.8 ± 0.6 kcal/mol

CC#CSC(C)N(C)C(C)C
* C=CN(C)C(C)C.CC=C=S, ΔE 9.5 ± 0.8 kcal/mol   barrier 31.0 ± 0.8 kcal/mol

CC[C@H](C#N)[C@@H](N)S
* CC[C@H](C#N)[C@@H]([NH3+])[S-], ΔE 17.7 ± 0.6 kcal/mol   barrier 29.7 ± 0.6 kcal/mol
* CCCC#N.NC=S, ΔE 5.6 ± 0.6 kcal/mol   barrier 67.3 ± 0.6 kcal/mol

C=CCC(C)(CCC)PBr
* CCCC1(C)CCCP1Br, ΔE -24.0 ± 0.7 kcal/mol   barrier 32.4 ± 0.7 kcal/mol
* C=CC/C(C)=C\CC.PBr, ΔE 27.2 ± 0.7 kcal/mol   barrier 51.9 ± 0.7 kcal/mol
* C=CCC(=C)CCC.PBr, ΔE 28.2 ± 0.7 kcal/mol   barrier 52.5 ± 0.8 kcal/mol
* C[C@H]1CCC[C@](C)(PBr)C1, ΔE -23.5 ± 0.7 kcal/mol   barrier 99.3 ± 0.7 kcal/mol
* CCC[C@@]1(PBr)C[C@H](C)C1, ΔE 0.9 ± 0.7 kcal/mol   barrier 100.2 ± 0.7 kcal/mol

CC[C@H](O)C[C@@H](C)OC
* C=CCC(O)CC.CO, ΔE 20.2 ± 0.4 kcal/mol   barrier 73.8 ± 0.4 kcal/mol
* CCC=O.COC(C)C, ΔE 15.0 ± 0.4 kcal/mol   barrier 92.0 ± 0.4 kcal/mol
* CC.COC(C)CC=O, ΔE 15.8 ± 0.4 kcal/mol   barrier 92.3 ± 0.4 kcal/mol

C[C@](O)(F)[C@@H](F)Cl
* CC(=O)C(F)Cl.F, ΔE 11.6 ± 0.5 kcal/mol   barrier 46.7 ± 0.5 kcal/mol
* CC(O)(Cl)C(F)F, ΔE -0.5 ± 0.5 kcal/mol   barrier 55.2 ± 0.5 kcal/mol
* C=C(O)C(F)Cl.F, ΔE 21.9 ± 0.5 kcal/mol   barrier 57.1 ± 0.5 kcal/mol
* C/C(O)=C(/F)Cl.F, ΔE 22.9 ± 0.5 kcal/mol   barrier 60.6 ± 0.5 kcal/mol
* C[C@@]1(F)O[C@H]1Cl.F, ΔE 27.3 ± 0.5 kcal/mol   barrier 66.1 ± 0.5 kcal/mol
* CC(F)C(=O)F.Cl, ΔE 2.3 ± 0.5 kcal/mol   barrier 70.7 ± 0.5 kcal/mol
* C[C@@]1(F)O[C@@H]1F.Cl, ΔE 30.6 ± 0.5 kcal/mol   barrier 71.9 ± 0.5 kcal/mol
* C=C(F)C(F)Cl.O, ΔE 26.8 ± 0.5 kcal/mol   barrier 81.4 ± 0.5 kcal/mol
* C/C(F)=C(\F)Cl.O, ΔE 28.7 ± 0.5 kcal/mol   barrier 85.7 ± 0.5 kcal/mol
* CC(=O)F.FCCl, ΔE 6.8 ± 0.5 kcal/mol   barrier 92.8 ± 0.5 kcal/mol
* C.O=C(F)C(F)Cl, ΔE 12.9 ± 0.5 kcal/mol   barrier 92.8 ± 0.5 kcal/mol

C[C@](N=O)(OP)[C@]12CC[C@H]1C2
* C/C(=N\O)[C@]12CC[C@H]1C2.O=P, ΔE -3.5 ± 0.8 kcal/mol   barrier 31.0 ± 0.8 kcal/mol
* C=CCC(=C)C(C)(N=O)OP, ΔE -8.1 ± 0.8 kcal/mol   barrier 66.6 ± 2.2 kcal/mol
* C/C(=N/O)OP.C1=C2CCC12, ΔE 64.4 ± 0.8 kcal/mol   barrier 71.5 ± 0.8 kcal/mol
* C/C(=N\O)OP.C1CC2=C1C2, ΔE 67.5 ± 0.8 kcal/mol   barrier 74.9 ± 0.8 kcal/mol

NC[C@H]1OCC[C@@H](O)S1
* NCC(S)OCCC=O, ΔE 8.9 ± 0.6 kcal/mol   barrier 55.1 ± 0.6 kcal/mol
* N/C=C/OCCC(O)S, ΔE 20.1 ± 0.6 kcal/mol   barrier 64.5 ± 0.6 kcal/mol
* N/C=C/SC(O)CCO, ΔE 6.2 ± 0.6 kcal/mol   barrier 74.4 ± 0.6 kcal/mol
* C=C[C@@H](O)S[C@H](O)CN, ΔE 11.3 ± 0.6 kcal/mol   barrier 77.6 ± 0.6 kcal/mol
* NC[C@H]1OC[C@H](CO)S1, ΔE 2.6 ± 0.6 kcal/mol   barrier 86.7 ± 0.6 kcal/mol
* CCOC(CN)SC=O, ΔE 2.1 ± 0.6 kcal/mol   barrier 92.8 ± 0.6 kcal/mol
* C=N.OC1CCO[CH-][SH+]1, ΔE 86.8 ± 0.6 kcal/mol   barrier 95.4 ± 0.6 kcal/mol